Isomers by computed energy, kJ/mol (gas phase, no zero-point energy; best shapes found; machine-learned potential)

isomer,energy
CSCCC(=O)Br,0
C=COC(Br)SC,121 ± 2
C=C(Br)OCSC,126 ± 2
C=C(Br)OSCC,155 ± 2

isomer,energy
C=C(C)C1CCC=C1B(O)O,0
C=CCC1CCC=C1B(O)O,20 ± 3
OB(O)C1=CCCC1C1CC1,41 ± 3
C=C/C(B(O)O)=C(\C)C1CC1,107 ± 3

isomer,energy
CC1(N)CCS/C1=C\CF,0
CCS/C(=C\CF)C(C)=N,59 ± 3
CC(=N)CCS/C=C\CF,72 ± 3
C=CC(C)(N)C(=S)CCF,87 ± 3
C=CC(C)(N)/C(S)=C/CF,96 ± 3

isomer,energy
CN/C=C(\O)C(N)=O,0
CNCC(=O)C(=N)O,48 ± 2
C/N=C/C(O)=C(\N)O,74 ± 2
C/[NH+]=C/C(O)C(=N)[O-],131 ± 2

isomer,energy
O=C=N/N=C\C(=O)CS,0
O=C=N/N=C\C1(O)CS1,14 ± 3
C=[S+]/C(O)=C/[N-]N=C=O,123 ± 3

isomer,energy
C#CC(CCC)C(C)=O,0
C#CO/C(C)=C/CCC,121 ± 2
C=[C-]/[O+]=C(C)\C=C/CC,267 ± 8